Partners for C#CCC[Si](C)(C)Cl: lowest calculated barriers found (electronic energies, gas phase; relative to the pair in contact; products in contact; closed-shell steps only; from a machine-learned potential, ±0.03 eV)

methoxide: C#CCC[Si]([CH2-])(C)Cl.CO, barrier 0.23 eV, ΔE +0.12 eV
cyanomethanide: CC#N.[CH-]=C=CC[Si](C)(C)Cl, barrier 0.59 eV, ΔE +0.08 eV
bromide: C[Si]1(C)C=C(Br)CC1.[Cl-], barrier 1.02 eV, ΔE +0.29 eV
tert-butyl cation: C.C#CCC([C+](C)C)[Si](C)(C)Cl, barrier 1.52 eV, ΔE -0.45 eV
dihydrogen phosphate: C=C=COP(=O)([O-])O.C[Si](C)(C)Cl, barrier 2.86 eV, ΔE +0.27 eV